Calculated start, saddle point and product (gas phase, electronic energies; from a machine-learned potential, ±0.6 kcal/mol)

C#CC(Cl)N(C)NC → CNN(C)C=C=CCl ([1,3] shift of a group)

Start (Å)
C -1.768 -1.368 2.482
C -1.539 -0.731 1.486
C -1.351 0.079 0.296
Cl -1.830 -0.997 -1.179
N -0.078 0.656 0.197
C 0.078 1.592 -0.903
N 0.984 -0.247 0.431
C 1.610 -0.830 -0.752
H -1.953 -1.940 3.355
H -2.100 0.862 0.233
H -0.720 2.330 -0.846
H 0.036 1.110 -1.883
H 1.032 2.106 -0.793
H 1.668 0.253 0.981
H 0.894 -1.461 -1.271
H 2.014 -0.097 -1.457
H 2.428 -1.454 -0.399

Saddle point (Å), 27.1 kcal/mol above the start
C -1.751 -1.601 1.557
C -1.272 -0.475 1.687
C -1.085 0.553 0.761
Cl -2.021 -1.526 -1.081
N 0.058 0.865 0.233
C 0.148 1.755 -0.915
N 1.184 0.109 0.596
C 1.395 -1.027 -0.317
H -2.125 -2.592 1.661
H -1.944 1.105 0.408
H -0.796 2.275 -1.040
H 0.346 1.158 -1.803
H 0.949 2.472 -0.748
H 1.973 0.744 0.566
H 0.482 -1.616 -0.357
H 1.656 -0.723 -1.332
H 2.207 -1.616 0.104

Product (Å), -1.5 kcal/mol from the start
C -1.873 -1.968 1.212
C -1.529 -0.772 0.843
C -1.222 0.449 0.459
Cl -2.074 -3.278 0.066
N 0.059 0.988 0.387
C 0.260 1.958 -0.680
N 1.073 0.021 0.571
C 1.421 -0.732 -0.630
H -2.050 -2.280 2.229
H -2.007 1.143 0.190
H -0.503 2.729 -0.597
H 0.207 1.523 -1.682
H 1.233 2.427 -0.548
H 1.877 0.507 0.942
H 0.547 -1.292 -0.961
H 1.787 -0.120 -1.460
H 2.195 -1.446 -0.358

Bond lengths, start to saddle to product (Å; atoms in order): C3–Cl4 1.89, 2.93, 3.84; C1–Cl4 3.68, 2.65, 1.75